Computed reactions, easiest found (gas phase, no zero-point energy; ±3 kJ/mol)

# NC1BCCN=C1C=O
* [NH3+]C1=[BH-]CCN=C1C=O, Ea = 219 kJ/mol, ΔE 25 kJ/mol
* O[C@@H]1[NH2+][C@@H]2[BH-]=CCN=C12, Ea = 297 kJ/mol, ΔE 185 kJ/mol